Loss of methanol, calculated reaction energy and barrier (gas phase, no zero-point energy; products apart; closed-shell steps only; ±0.03 eV)

reaction energy, barrier in eV
C=C(CN[SiH3])OC>>C#CCN[SiH3].CO  +1.60  3.58
COC/C=C(/C)C(C)Br>>C=CC(=C)C(C)Br.CO  +0.65  3.56
C=C(CN[SiH3])OC>>C=C=CN[SiH3].CO  +1.38  3.67
CN[C@@H]1NC[C@]1(OC)SC>>CNC1NC=C1SC.CO  +1.06  3.21
CON1COC=CC1C>>CC1C=COC=N1.CO  -1.10  2.67
COC(=O)/C(C)=C(/C)ON>>CO.Cc1o[nH]c(=O)c1C  -0.12  1.74